Calculated reactions, lowest barriers found (gas phase, electronic energies)

C#CCC/C(C)=C1\CO1
* C#CCCC1(C)CC1=O, barrier 131 ± 9 kJ/mol, ΔE = -43 ± 2 kJ/mol  ([1,3] shift of a group)